Calculated barriers (electronic energies, gas phase; ±3 kJ/mol)

**CC1CCN(CO)C1=O**

| product | barrier (kJ/mol) |
|---|---|
| C=O.CC1CCN=C1O | 132 |
| C=O.CC1CCNC1=O | 251 |
| C[C@H]1CCN2CO[C@]12O | 263 |
| CC1=C(O)N(CO)CC1 | 342 |
| CC1=C([O-])[NH+](CO)CC1 | 356 |
| CC(C=O)C/C=N/CO | 390 |
| C=CC(C)/C(O)=N/CO | 425 |
| C[C@H]1[C@@H]2CN(CO)[C@]12O | 516 |